Computed barriers and reaction energies (gas phase, electronic energies; reactants and products apart; ±0.02 eV)

reactant: C1OC1[SiH2:1][Cl:2].[BH2:3][OH:4]
product: C1OC1[SiH2:1][OH+:4][BH2-:3][Cl:2]
bonds: broken Si1-Cl2; formed Si1-O4, Cl2-B3
barrier: 0.68 eV
reaction energy: -0.03 eV

reactant: C1OC1[SiH2:1][Cl:2].O[BH2:3]
product: C1OC1[SiH3:1].O[BH:3][Cl:2]
bonds: broken Si1-Cl2, B3-H4; formed Si1-H4, Cl2-B3
barrier: 1.19 eV
reaction energy: +0.02 eV

reactant: Cl[SiH2][CH:1]1C[O:2]1.O[BH2:3]
product: O[BH:3][O:2]C[CH2:1][SiH2]Cl
bonds: broken C1-O2, B3-H4; formed C1-H4, O2-B3
barrier: 1.29 eV
reaction energy: -3.50 eV

reactant: Cl[SiH2][CH:1]1O[CH2:2]1.O[BH2:3]
product: O[BH:3][CH:1](O[CH3:2])[SiH2]Cl
bonds: broken C1-C2, B3-H4; formed C1-B3, C2-H4
barrier: 1.83 eV
reaction energy: -1.61 eV

reactant: Cl[SiH2]C1O[CH2:1]1.O[BH2:2]
product: O[BH:2][C@@H:1]1O[C@@H]1[SiH2]Cl.[H:3][H:4]
bonds: broken C1-H3, B2-H4; formed C1-B2, H3-H4
barrier: 1.98 eV
reaction energy: +0.11 eV

reactant: B[OH:3].Cl[SiH2:1][CH:2]1CO1
product: B[O:3][SiH2:1]Cl.C1O[CH2:2]1
bonds: broken Si1-C2, O3-H4; formed Si1-O3, C2-H4
barrier: 2.05 eV
reaction energy: -1.03 eV